Retro-[2+2] cycloaddition, calculated (electronic energies, gas phase; products apart; closed-shell steps only; from a machine-learned potential)

(reaction energy, barrier; kcal/mol)
C/C=C(\CF)C1(C#N)CCO1 → C=C(C#N)/C(=C/C)CF.C=O: 9 ± 1, 49 ± 2
O[C@]1([C@@H]2CO2)CCO1 → C=C(O)C1CO1.C=O: 15 ± 1, 51 ± 1
C=C=C(C)C1=NC(N)C1 → C=C=C(C)C#N.C=CN: 5 ± 1, 54 ± 1
C=C1NOC1(Cl)COC → C=C=N.COCC(=O)Cl: -34 ± 1, 27 ± 2
C=N[C@]1(C)NC[C@@H]1C → C=N.C=N/C(C)=C\C: 18 ± 1, 63 ± 2
CCC1=CC(C=N)O1 → C#CCC.N=CC=O: 19 ± 1, 73 ± 1